Isomers, calculated energies in kJ/mol (electronic energies, gas phase; best shapes found; ±4 kJ/mol)

isomer,energy
CO/C(C)=N/c1ccc(Cl)cc1,0
COC/C=N/c1ccc(Cl)cc1,80
COC1CN1c1ccc(Cl)cc1,130
C=C(/N=C1/C=CC(Cl)=CC1)OC,166

---

isomer,energy
C=C(C(=O)Cl)C(C)/N=C1C=N/1,0
C=C(/N=C\[C]/N=C\C)C(=O)Cl,5
C=C(C(=O)Cl)N1C=C1/N=C/C,107